Calculated reaction path (gas phase, electronic energies; ±0.5 kcal/mol)

C/C(=N/C#N)C(C)(O)F → CC(=O)/C(C)=N\C#N.F (loss of hydrogen fluoride)

Reactant (Å):
C -0.59 -1.80 -0.94
C -0.07 -0.82 0.05
N 0.03 -1.18 1.27
C 0.46 -0.34 2.23
N 0.78 0.27 3.16
C 0.32 0.58 -0.45
C -0.67 1.63 -0.00
O 1.58 0.95 -0.04
F 0.29 0.52 -1.84
H 0.17 -2.03 -1.69
H -1.43 -1.37 -1.49
H -0.90 -2.71 -0.43
H -1.67 1.36 -0.33
H -0.64 1.72 1.08
H -0.38 2.57 -0.45
H 2.21 0.27 -0.28

Transition state (Å), 45.1 kcal/mol above it:
C -0.60 -1.76 -0.84
C -0.07 -0.86 0.22
N -0.03 -1.26 1.44
C 0.42 -0.43 2.41
N 0.74 0.21 3.32
C 0.39 0.54 -0.12
C -0.64 1.60 -0.07
O 1.64 0.82 0.02
F 0.76 0.38 -1.93
H 0.20 -2.02 -1.53
H -1.36 -1.24 -1.41
H -1.01 -2.65 -0.37
H -1.58 1.28 -0.52
H -0.80 1.82 0.99
H -0.26 2.49 -0.57
H 1.66 0.68 -1.15

Product (Å), at 1.3 kcal/mol:
C -0.68 -1.52 -1.02
C -0.26 -0.70 0.15
N -0.21 -1.22 1.32
C 0.19 -0.49 2.37
N 0.52 0.07 3.34
C 0.13 0.74 -0.13
C -0.69 1.83 0.49
O 1.08 0.96 -0.85
F 2.38 -0.97 -2.12
H 0.16 -1.63 -1.70
H -1.48 -1.01 -1.57
H -1.02 -2.49 -0.68
H -1.75 1.65 0.29
H -0.54 1.82 1.57
H -0.38 2.79 0.08
H 2.03 -0.23 -1.68

Bond lengths, start to saddle to product (Å; atoms in order): C6-F9 1.39, 1.86, 3.46; O8-H16 0.96, 1.17, 1.73; F9-H16 2.49, 1.23, 0.93


C/C=C(\Br)[SiH2]C → C/C=C\[SiH](C)Br

Reactant (Å):
C -0.53 2.49 -1.21
C -0.32 1.02 -1.03
C 0.37 0.38 -0.09
Br 1.25 1.36 1.30
Si 0.58 -1.46 0.05
C -0.07 -2.09 1.68
H -0.17 2.80 -2.19
H -0.01 3.06 -0.44
H -1.59 2.73 -1.16
H -0.79 0.38 -1.77
H 2.02 -1.78 -0.08
H -0.16 -2.06 -1.08
H -1.13 -1.86 1.79
H 0.05 -3.17 1.74
H 0.48 -1.64 2.51

Transition state (Å), 52.5 kcal/mol above it:
C -0.69 2.33 -1.34
C -0.62 0.84 -1.42
C 0.05 0.09 -0.59
Br 1.50 1.05 1.52
Si 0.88 -1.13 0.41
C 0.08 -1.91 1.88
H -0.31 2.76 -2.27
H -0.11 2.70 -0.50
H -1.73 2.64 -1.23
H -1.15 0.32 -2.22
H 2.26 -1.48 0.05
H 0.10 -1.88 -0.78
H -0.91 -1.47 2.03
H -0.04 -2.98 1.73
H 0.67 -1.73 2.78

Product (Å), at -31.6 kcal/mol:
C -0.60 2.00 -1.25
C -0.66 0.53 -1.54
C -0.09 -0.48 -0.87
Br 1.59 1.27 1.60
Si 0.97 -0.64 0.64
C 0.10 -1.64 1.93
H -0.19 2.53 -2.11
H 0.02 2.22 -0.38
H -1.60 2.38 -1.08
H -1.25 0.28 -2.42
H 2.23 -1.30 0.24
H -0.28 -1.47 -1.29
H -0.80 -1.13 2.27
H -0.20 -2.61 1.51
H 0.74 -1.82 2.78

Changing bonds at start, saddle and product (Å; atoms numbered as listed): C3-Br4 1.92, 2.73, 3.46; Si5-H12 1.48, 1.61, 2.44; C3-H12 2.68, 1.99, 1.09; Br4-Si5 3.16, 2.53, 2.23